Computed reactions and their energies (gas phase, electronic energies; products apart; closed-shell steps only; ±0.6 kcal/mol)

reactant: C#COCN=C=O
product: C=NC(=O)C=C=O
reaction energy: -32.7 kcal/mol

reactant: C#COCN=C=O
product: O=C=CN1CC1=O
reaction energy: +6.9 kcal/mol

reactant: C#COCN=C=O
product: C1=C2OCN=C2O1
reaction energy: +33.4 kcal/mol

---

reactant: CCCC(C)(C)C(=O)S
product: CCCC(C)(C)C(O)=S
reaction energy: +3.2 kcal/mol

reactant: CCCC(C)(C)C(=O)S
product: CCC=C(C)C.S.[C-]#[O+]
reaction energy: +31.2 kcal/mol

reactant: CCCC(C)(C)C(=O)S
product: CCCC(C)C.O=C=S
reaction energy: -4.7 kcal/mol

reactant: CCCC(C)(C)C(=O)S
product: CCC=C(C)C.O[C]S
reaction energy: +72.7 kcal/mol

reactant: CCCC(C)(C)C(=O)S
product: CC1(C)CCCC1(O)S
reaction energy: +3.5 kcal/mol

reactant: CCCC(C)(C)C(=O)S
product: CCCC(=O)C(C)(C)S
reaction energy: +4.5 kcal/mol

reactant: CCCC(C)(C)C(=O)S
product: CC(C)CCCC(=O)S
reaction energy: +1.6 kcal/mol

---

reactant: COCC(C)(O)ON(C)C
product: CN(C)O.COCC(C)=O
reaction energy: +14.7 kcal/mol

reactant: COCC(C)(O)ON(C)C
product: C=NC.COCC(C)(O)O
reaction energy: -16.2 kcal/mol

reactant: COCC(C)(O)ON(C)C
product: CN(C)O.CO/C=C(/C)O
reaction energy: +21.4 kcal/mol

reactant: COCC(C)(O)ON(C)C
product: CO[C@@H](C)[C@H](O)ON(C)C
reaction energy: +2.8 kcal/mol

---

reactant: O=C1CC(=O)[C@@H](F)[C@@H]1O
product: O=CC(=O)C/C(O)=C\F
reaction energy: +17.9 kcal/mol

reactant: O=C1CC(=O)[C@@H](F)[C@@H]1O
product: O=C1C[C@@]2(O)O[C@H]2[C@@H]1F
reaction energy: +14.3 kcal/mol

reactant: O=C1CC(=O)[C@@H](F)[C@@H]1O
product: F.O=C1C=C(O)C(=O)C1
reaction energy: -11.5 kcal/mol

reactant: O=C1CC(=O)[C@@H](F)[C@@H]1O
product: O=C1C=C(O)[C@@H](O)[C@@H]1F
reaction energy: -3.1 kcal/mol

reactant: O=C1CC(=O)[C@@H](F)[C@@H]1O
product: CC(=O)C(F)C=O.[C-]#[O+]
reaction energy: +7.4 kcal/mol

reactant: O=C1CC(=O)[C@@H](F)[C@@H]1O
product: C=C(O)C(O)C(F)=C=O
reaction energy: +39.2 kcal/mol

reactant: O=C1CC(=O)[C@@H](F)[C@@H]1O
product: O=CC(=O)CC(=O)CF
reaction energy: +7.1 kcal/mol

---

reactant: CCC(C)(C=N)OC=O
product: C=C(C=N)CC.O=CO
reaction energy: +12.4 kcal/mol

reactant: CCC(C)(C=N)OC=O
product: CC[C@@]1(C)C=N[C@H](O)O1
reaction energy: -0.3 kcal/mol

reactant: CCC(C)(C=N)OC=O
product: CC/C(C)=C\N.O=C=O
reaction energy: -16.5 kcal/mol

reactant: CCC(C)(C=N)OC=O
product: CCC(C)=C=N.O=CO
reaction energy: +21.3 kcal/mol

reactant: CCC(C)(C=N)OC=O
product: CCC(C)(O)C=N.[C-]#[O+]
reaction energy: +7.3 kcal/mol

---

reactant: CC(C)CC(N)CBr
product: Br.C=C(N)CC(C)C
reaction energy: +14.9 kcal/mol

reactant: CC(C)CC(N)CBr
product: CC(C)CC([NH3+])[CH-]Br
reaction energy: +62.2 kcal/mol

reactant: CC(C)CC(N)CBr
product: CC(C)/C=C\CBr.N
reaction energy: +16.5 kcal/mol

reactant: CC(C)CC(N)CBr
product: CBr.CC(C)CC=N
reaction energy: +20.1 kcal/mol

reactant: CC(C)CC(N)CBr
product: CBr.CC(C)/C=C/N
reaction energy: +22.1 kcal/mol

reactant: CC(C)CC(N)CBr
product: CC(C)C.N=CCBr
reaction energy: +20.2 kcal/mol

reactant: CC(C)CC(N)CBr
product: CC(C)C(N)CCBr
reaction energy: +1.0 kcal/mol

---

reactant: C[C@H](Br)[C@@H](C)ON
product: Br.C/C=C(/C)ON
reaction energy: +19.8 kcal/mol

reactant: C[C@H](Br)[C@@H](C)ON
product: Br.C=CC(C)ON
reaction energy: +23.1 kcal/mol

reactant: C[C@H](Br)[C@@H](C)ON
product: C=CC(C)Br.NO
reaction energy: +19.1 kcal/mol

reactant: C[C@H](Br)[C@@H](C)ON
product: CC(C)(Br)C=O.N
reaction energy: -32.0 kcal/mol

---

reactant: C=C(C)CC#CCSC
product: CSC=C=C1CC1(C)C
reaction energy: +12.0 kcal/mol

reactant: C=C(C)CC#CCSC
product: CSCC1=CC=C(C)C1
reaction energy: -35.2 kcal/mol

reactant: C=C(C)CC#CCSC
product: C#CC.C=C=CCSC
reaction energy: +37.1 kcal/mol